Calculated reactions, lowest barriers found (gas phase, electronic energies; products apart)

Reactions of C=C=C(C)OC1CN=C(C)O1

| product | reaction energy (kJ/mol) | barrier (kJ/mol) | kind |
|---|---|---|---|
| C=CC(C)=O.Cc1ncco1 | -69 ± 3 | 184 ± 3 |  |
| C=C=C(C)N(CC=O)C(C)=O | -16 ± 3 | 306 ± 3 |  |
| C=C=NCC(O)OC(C)=C=C | 142 ± 3 | 310 ± 3 |  |
| C=C=C(C)OC1=[O+][C-](C)NC1 | 295 ± 9 | 369 ± 3 | hydrogen shift |